Isomers, calculated energies in kJ/mol (gas phase, no zero-point energy; best shapes found)

| isomer | energy |
|---|---|
| CO/C(=C(/O)SC)C(C)(C)P | 0 |
| C[S+]1COC(C(C)(C)P)[C-]1O | 169 ± 3 |
| C=[O+][C-](C(O)SC)C(C)(C)P | 188 ± 3 |

| isomer | energy |
|---|---|
| O=C[C@]12CC[C@H](SCO1)S2 | 0 |
| C/C=C/SCOC(=S)C=O | 79 ± 3 |
| CCC1SCOC(=C=O)S1 | 88 ± 3 |
| CCC(SC#CO)SC=O | 156 ± 3 |
| C=[S+]C(CC)SC([O-])=C=O | 255 ± 9 |
| C=[O+]C(=C=O)SC([S-])CC | 384 ± 9 |

| isomer | energy |
|---|---|
| NCC[C@H]1C[C@H]1C(=O)CN | 0 |
| NC/C=C/C/C=C(\O)CN | 23 ± 3 |
| NC/C(O)=C/C/C=[C-]/C[NH3+] | 310 ± 3 |

| isomer | energy |
|---|---|
| C1=C/C(=C\C2CC2)[O+]=C1 | 0 |
| C=CC/C=C1\C=CC=[O+]1 | 14 ± 2 |
| CCC=C=C1C=CC=[O+]1 | 51 ± 2 |